Computed reactions and their energies (gas phase, electronic energies; products apart; closed-shell steps only; ±0.9 kcal/mol)

COc1ccc(C2CC(=O)N2)cc1
  C=C=O.COc1ccc(C=N)cc1   reaction energy +31.1 kcal/mol
  COc1ccc(C(C)N=C=O)cc1   reaction energy -7.4 kcal/mol